Loss of hydrogen cyanide: 10 computed examples (electronic energies, gas phase; products apart; closed-shell steps only; from a machine-learned potential, ±0.6 kcal/mol)

(barrier, reaction energy; kcal/mol)
C=NN/C(C)=C/N>>C#N.CC(=N)CN  32.3  -17.6
C=NC1(C)C(=C)COC1=C>>C#N.C=C1OCC(C)=C1C  37.4  -9.1
C=NC(N=O)SCC>>C#N.CCS/C=N/O  38.1  -16.0
C=NCC(C)=C=CF>>C#N.C=C(C)/C=C\F  40.2  -16.0
C=C(Cl)CC=N>>C#N.C=C(C)Cl  41.6  +6.8
C=NC(=C)C#CC(=O)F>>C#N.C=C=C=CC(=O)F  44.7  +8.6
C=NCC#CB(C)C>>C#N.C=C=CB(C)C  44.9  +5.1
CC(O)(C=N)C=N>>C#N.C/C(O)=C/N  47.1  +9.1
CC1(C=N)C=N1>>C#N.CC1=NC1  47.9  +8.0
N#CN1C=C(CF)CC1S>>C#N.FCC1=CC(S)N=C1  71.9  +14.1